Easiest reactions found, calculated (electronic energies, gas phase; closed-shell steps only; from a machine-learned potential)

# CC(C)(C)[C@H]1O[C@@H]1[C@@H]1CO1
1. CC(C)(C)[C@H]1O[C@@H]1CC=O; ΔE -22.5 ± 0.4 kcal/mol, barrier 61.9 ± 2.0 kcal/mol
2. CC(=O)[C@H]1O[C@@H]1C(C)(C)C; ΔE -28.8 ± 0.4 kcal/mol, barrier 62.6 ± 2.1 kcal/mol
3. CC(C)(C)CC(=O)C1CO1; ΔE -22.6 ± 0.4 kcal/mol, barrier 63.2 ± 2.0 kcal/mol
4. CC(C)(C)[C@@H](C=O)[C@@H]1CO1; ΔE -16.6 ± 0.4 kcal/mol, barrier 66.1 ± 2.0 kcal/mol
5. CC(C)(C)C1OC=CCO1; ΔE -33.9 ± 0.4 kcal/mol, barrier 69.6 ± 0.6 kcal/mol
6. CC(C)(C)C1O/C1=C/CO; ΔE -5.1 ± 0.4 kcal/mol, barrier 72.6 ± 0.4 kcal/mol
7. CC(C)(C)C(O)/C=C1\CO1; ΔE -2.4 ± 0.4 kcal/mol, barrier 73.7 ± 0.4 kcal/mol

* * *

# FC(F)(F)O[C@H]1O[C@H]1Cc1ccccc1
1. O=C(CCc1ccccc1)OC(F)(F)F; ΔE -35.0 ± 1.1 kcal/mol, barrier 63.1 ± 2.3 kcal/mol
2. FC(F)(F)O[C@H]1O[C@H]1C=C1C=CCC=C1; ΔE +26.7 ± 1.1 kcal/mol, barrier 100.5 ± 1.1 kcal/mol  ([1,5] hydrogen shift)